Computed activation energies (gas phase, no zero-point energy; machine-learned potential)

NC[C:3](=C=[C:4]=O)[S:2][CH3:1] → NC[C:3]#C[CH:4]=O.[CH2:1]=[S:2] (fragmentation): broken C1-H5, S2-C3; formed C4-H5; activation energy 53.4 ± 0.6 kcal/mol

NCC([S:2][CH3:1])=[C:3]=C=O → NCC(=[S:2])[C:3](=C=O)[CH3:1] ([1,3] shift of a group): broken C1-S2; formed C1-C3; activation energy 60.1 ± 0.6 kcal/mol

CS[C:1](=C=[C:2]=O)[CH2:3][NH2:4] → CS[C:1]#C[CH:2]=O.[CH2:3]=[NH:4] (fragmentation): broken C1-C3, N4-H5; formed C2-H5; activation energy 61.0 ± 0.6 kcal/mol

CS[C:1](C[NH2:3])=[C:2]=C=O → CS[C:1]1([CH:2]=C=O)C[NH:3]1 (rearrangement): broken N3-H4; formed C1-N3, C2-H4; activation energy 61.2 ± 2.1 kcal/mol

CSC(C[NH2:3])=[C:1]=[C:2]=O → CSC1=[CH:1][C:2](=O)[NH:3]C1 (rearrangement): broken N3-H4; formed C1-H4, C2-N3; activation energy 70.5 ± 0.6 kcal/mol

C=C(CS)CC[CH2:4][CH2:3][N:2]=C=[CH2:1] → C([CH3:1])#[N:2].C=C(CS)CC[CH:4]=[CH2:3] (fragmentation): broken N2-C3, C4-H5; formed C1-H5; activation energy 42.8 ± 0.8 kcal/mol

C=C(CS)C[CH2:4][CH2:3][CH2:2]N=[C:1]=C → C=C(CS)C[CH:4]=[CH2:3].C=[CH:1]N=[CH2:2] (fragmentation): broken C2-C3, C4-H5; formed C1-H5; activation energy 56.6 ± 0.8 kcal/mol

C=C=NCCCC[C:1](=C)[CH2:2][SH:3] → C=C=NCCCC[CH:1]=C.[CH2:2]=[S:3] (fragmentation): broken C1-C2, S3-H4; formed C1-H4; activation energy 60.6 ± 2.1 kcal/mol

C=C=NCCC[CH2:1][C:2](CS)=[CH2:3] → C=C=NCCC[CH3:1].SC[C:2]#[CH:3] (fragmentation): broken C1-C2, C3-H4; formed C1-H4; activation energy 118.6 ± 0.8 kcal/mol

OC[C:2]1([Cl:3])C=C1[CH3:1] → OC[C:2]1=CC1=[CH2:1].[ClH:3] (loss of hydrogen chloride): broken C1-H4, C2-Cl3; formed Cl3-H4; activation energy 28.3 ± 0.5 kcal/mol

CC1=[CH:1][C:2]1(Cl)[CH2:3][OH:4] → CC1=[C:2](Cl)[CH2:1]1.[CH2:3]=[O:4] (loss of formaldehyde): broken C2-C3, O4-H5; formed C1-H5; activation energy 52.6 ± 0.5 kcal/mol

C[C:1]1=C[C:2]1(Cl)[CH2:3][OH:4] → C[CH:1]1C=[C:2]1Cl.[CH2:3]=[O:4] (loss of formaldehyde): broken C2-C3, O4-H5; formed C1-H5; activation energy 57.7 ± 0.5 kcal/mol